Calculated reaction energies (gas phase, electronic energies; reactants and products apart; closed-shell steps only; from a machine-learned potential)

# CSC1COC1

| product | reaction energy (eV) | kind |
|---|---|---|
| CSCC1CO1 | -0.05 ± 0.02 |  |
| C=CSC.C=O | +0.28 ± 0.02 | retro-[2+2] cycloaddition |
| C=C(CO)SC | -0.57 ± 0.02 |  |


# C/C(N)=C1/NCS1

| product | reaction energy (eV) | kind |
|---|---|---|
| C=[NH+]/C([S-])=C(/C)N | +0.29 ± 0.02 | ring opening |
| CC1(N)[C]NCS1 | +0.56 ± 0.02 | [1,2] shift of a group |
| CC(N)=C=[NH+]C[S-] | +1.37 ± 0.02 | ring opening |
| CC(=N)C1=NCS1.[H][H] | +0.85 ± 0.02 | loss of hydrogen |
| C=N/C(S)=C(/C)N | -0.46 ± 0.02 |  |


# CP(C)/C=[NH+]/[BH2-]O

| product | reaction energy (eV) | kind |
|---|---|---|
| CP(C)CNBO | -1.77 ± 0.02 | [1,3] hydrogen shift |
| BNC(O)P(C)C | +0.07 ± 0.02 | [1,3] shift of a group |


# C1=CN=CCN=1.O=N/C(S)=C/F

| product | reaction energy (eV) | kind |
|---|---|---|
| [O-]/N=C(/S)C(F)C1=NCC=[N+]=C1 | -1.92 ± 0.09 | addition |
| F[C@H]1C(S)=NO[C@@H]2CN=C=CN21 | -1.98 ± 0.04 | [4+2] cycloaddition |


# C=C[C@](C)(SC)[C@H](F)CC

| product | reaction energy (eV) | kind |
|---|---|---|
| C/C=C(/C)C(F)CC.C=S | +1.05 ± 0.03 |  |
| C=CC(C)(/C=C/C)SC.F | +0.57 ± 0.03 | loss of hydrogen fluoride |
| CS[C@@]1(C)[C@H](C)CC[C@H]1F | -0.71 ± 0.03 |  |


# OCc1cc(C(F)(F)F)[nH]n1

| product | reaction energy (eV) | kind |
|---|---|---|
| OCc1cc(C(F)(F)F)n[nH]1 | -0.07 ± 0.03 | [1,5] hydrogen shift |
| OCC1=CC(C(F)(F)F)N=N1 | +1.15 ± 0.03 | [1,5] hydrogen shift |
| FC(F)(F)C1=CC2(CO2)NN1 | +1.97 ± 0.03 |  |